Lowest calculated barriers found (electronic energies, gas phase; relative to separate molecules; machine-learned potential, ±0.6 kcal/mol)

Reactant: C=CO.NC/C=C\O
Product: C[C@H](O)[C@@H](C=O)CN
Barrier: 24.4 kcal/mol
Reaction energy: -31.1 kcal/mol

Reactant: C=CO.NC/C=C\O
Product: NCCC(O)CC=O
Barrier: 33.5 kcal/mol
Reaction energy: -27.8 kcal/mol

Reactant: C=CO.NC/C=C\O
Product: NCC(CO)CC=O
Barrier: 38.6 kcal/mol
Reaction energy: -26.6 kcal/mol

Reactant: C=CO.NC/C=C\O
Product: NCC(C=O)CCO
Barrier: 39.5 kcal/mol
Reaction energy: -24.0 kcal/mol

Reactant: C=CO.NC/C=C\O
Product: C=COC(O)CCN
Barrier: 49.4 kcal/mol
Reaction energy: -17.7 kcal/mol

---

Reactant: C=CO.N#CC/C=C\O
Product: C[C@H](O)[C@H](C=O)CC#N
Barrier: 27.0 kcal/mol
Reaction energy: -31.6 kcal/mol

Reactant: C=CO.N#CC/C=C\O
Product: C[C@H](O)[C@@H](O)/C=C\C#N
Barrier: 33.3 kcal/mol
Reaction energy: -22.9 kcal/mol

Reactant: C=CO.N#CC/C=C\O
Product: C=COC(=N)C/C=C\O
Barrier: 51.6 kcal/mol
Reaction energy: -9.6 kcal/mol